Easiest reactions found, calculated (gas phase, electronic energies; reactants and products apart; closed-shell steps only)

**C=C1B2C=C21.CB1[C@H]2[C@H](C)[C@@H]12**
  C=C=C1CB1CB1[C@H]2[C@H](C)[C@@H]12   barrier 213 ± 3 kJ/mol   energy change -145 ± 3 kJ/mol

**C[C@]1(CC=S)C[C@@H]1O**
  C=C1CC1O.C=CS   barrier 256 ± 2 kJ/mol   energy change 166 ± 2 kJ/mol
  CC(C)(C=O)CC=S   barrier 294 ± 2 kJ/mol   energy change -79 ± 2 kJ/mol
  CC1(CC=S)C=C1.O   barrier 346 ± 2 kJ/mol   energy change 158 ± 2 kJ/mol

**N/C(=C/F)CS**
  NC1(CF)CS1   barrier 185 ± 2 kJ/mol   energy change -16 ± 2 kJ/mol
  C=C(N)C(F)S   barrier 255 ± 9 kJ/mol   energy change -15 ± 2 kJ/mol
  N=C(CF)CS   barrier 265 ± 2 kJ/mol   energy change -14 ± 2 kJ/mol
  [NH3+]/C(=C/F)[CH-]S   barrier 296 ± 2 kJ/mol   energy change 232 ± 2 kJ/mol
  N[C@]1(S)C[C@H]1F   barrier 304 ± 9 kJ/mol   energy change 43 ± 2 kJ/mol
  F.NC1=CC1S   barrier 399 ± 2 kJ/mol   energy change 162 ± 2 kJ/mol

**C[C@H]1C[C@@]1(C)NC(=S)OF**
  CC1=CC1C.N=C(S)OF   barrier 292 ± 3 kJ/mol   energy change 226 ± 3 kJ/mol

**C=C1O[C@H](Cl)[C@@H](Cl)O1**
  C=C1OC=C(Cl)O1.Cl   barrier 257 ± 2 kJ/mol   energy change 104 ± 2 kJ/mol

**N#CC[SiH2]Cl**
  C=C=N[SiH2]Cl   barrier 211 ± 2 kJ/mol   energy change 40 ± 2 kJ/mol
  [NH+]#CC[SiH-]Cl   barrier 296 ± 2 kJ/mol   energy change 230 ± 2 kJ/mol
  N#C/C=[SiH]/Cl.[H][H]   barrier 342 ± 2 kJ/mol   energy change 228 ± 1 kJ/mol
  N=C=C[SiH2]Cl   barrier 360 ± 2 kJ/mol   energy change 82 ± 1 kJ/mol

**CCC(=C=C(C)Cl)CCl**
  CC#C/C(=C/Cl)CC.Cl   barrier 202 ± 3 kJ/mol   energy change 61 ± 3 kJ/mol
  CC#C/C(=C/C)CCl.Cl   barrier 211 ± 3 kJ/mol   energy change 65 ± 3 kJ/mol
  C=C=C=C(CC)CCl.Cl   barrier 247 ± 3 kJ/mol   energy change 110 ± 3 kJ/mol
  C=C.CC(Cl)C#CCCl   barrier 253 ± 3 kJ/mol   energy change 136 ± 3 kJ/mol

**C/N=C(/F)N=N.C[Si@H]1O[C@@H]1F**
  CN1[Si@@H](C)O[C@H](F)[C@]1(F)N=N   barrier 83 ± 4 kJ/mol   energy change -328 ± 3 kJ/mol

**C=C(C)/C=C\Br.O/C=C1\CCS1**
  C[C@H](/C=C\Br)C[C@@]1(C=O)CCS1   barrier 123 ± 4 kJ/mol   energy change -146 ± 4 kJ/mol

**C=C1C[C@](N)(O)[C@@H](C)[C@@H]1Cl**
  C=C1CC(=O)[C@@H](C)[C@@H]1Cl.N   barrier 173 ± 3 kJ/mol   energy change 34 ± 3 kJ/mol
  C=C1C=C(C)C(N)(O)C1.Cl   barrier 207 ± 3 kJ/mol   energy change 52 ± 3 kJ/mol
  C=C1CC(=N)[C@@H](C)[C@@H]1Cl.O   barrier 235 ± 3 kJ/mol   energy change 54 ± 3 kJ/mol
  C=C1C=C(N)[C@@H](C)[C@@H]1Cl.O   barrier 247 ± 3 kJ/mol   energy change 38 ± 3 kJ/mol
  C=C(C)[C@@H](Cl)[C@H](C)C(=N)O   barrier 249 ± 3 kJ/mol   energy change 21 ± 3 kJ/mol
  C=C(C)[C@@H](Cl)[C@H](C)C(N)=O   barrier 284 ± 3 kJ/mol   energy change -34 ± 3 kJ/mol
  C=C(CC(N)=O)C(Cl)CC   barrier 296 ± 3 kJ/mol   energy change -34 ± 3 kJ/mol

**CC1=C(O[SiH3])CCC/C1=C\Cl**
  CC1=C2CCC[C@]1(O[SiH3])[C@@H]2Cl   barrier 272 ± 3 kJ/mol   energy change 203 ± 3 kJ/mol
  CC1=C(CCl)CCCC12O[SiH2]2   barrier 295 ± 3 kJ/mol   energy change 70 ± 3 kJ/mol
  C=C1C(=O)CCC/C1=C\Cl.[SiH4]   barrier 296 ± 3 kJ/mol   energy change 191 ± 3 kJ/mol
  CC1=C(CCl)CCC=C1O[SiH3]   barrier 296 ± 3 kJ/mol   energy change 12 ± 3 kJ/mol

**CN1CC(CCNS)O1**
  C=NC.O=CCCNS   barrier 156 ± 9 kJ/mol   energy change -108 ± 3 kJ/mol
  CN(O)C/C=C/CNS   barrier 270 ± 3 kJ/mol   energy change -26 ± 3 kJ/mol
  CN1[CH-]C(CCNS)[OH+]1   barrier 365 ± 3 kJ/mol   energy change 356 ± 3 kJ/mol